Lowest calculated barriers found (gas phase, electronic energies; relative to separate molecules; products apart, ions in contact; closed-shell steps only)

product, reaction energy, barrier (eV)

Start: FCS.[CH2-][S+](C)C
C[S+](C)C.FC[S-]	-0.86 ± 0.02	-0.11 ± 0.02
C[S+](C)CC[S-].F	-1.06 ± 0.02	1.96 ± 0.02
C[S+](C)CCS.[F-]	-1.49 ± 0.02	2.25 ± 0.02

* * *

Start: C[C@@]1(Cl)CC[C@H]1F
C=C1CCC1F.Cl	+1.08 ± 0.02	2.56 ± 0.02
CC1=CCC1F.Cl	+1.04 ± 0.02	2.66 ± 0.02
CC1=C(F)CC1.Cl	+0.98 ± 0.02	2.69 ± 0.02
CC1(Cl)C=CC1.F	+0.86 ± 0.02	2.94 ± 0.02
C[C@@]1(CCl)C[C@H]1F	+0.42 ± 0.02	3.02 ± 0.02
C=C(F)C(C)(C)Cl	-0.08 ± 0.02	4.02 ± 0.09

* * *

Start: SCC1=CCC=C1
SCC1=CC=CC1	0.00 ± 0.02	1.33 ± 0.02
C1=C2CSC2CC1	+0.49 ± 0.02	3.13 ± 0.02

* * *

Start: O=C=[B-]1POC1=[SH+]
O=C(S)[B-](=P)C#[O+]	-0.67 ± 0.02	0.78 ± 0.02
O=C=[B-](C#[S+])PO	-0.59 ± 0.02	1.77 ± 0.02
[O+]#C[BH-]1POC1=S	-0.57 ± 0.02	1.79 ± 0.02
O=C[B-]1=POC1=[SH+]	+0.63 ± 0.02	2.84 ± 0.02